Isomers by computed energy, kcal/mol (electronic energies, gas phase; best shapes found; from a machine-learned potential)

isomer,energy
NN/C(N)=C1/C=CN=C1Cl,0.0
N=C(NN)C1=CCN=C1Cl,6.9 ± 0.7
N=C(NN)C1=C(Cl)N=CC1,10.1 ± 0.7
NNC1=NC12CCN=C2Cl,34.6 ± 0.7
N=C([N-]N)C1CC=[N+]=C1Cl,46.6 ± 2.1

---

isomer,energy
CC1=C[C@H]2CC=C[C@@H]12,0.0
C#CCC1C=C(C)C1,29.8 ± 0.3
C=C=CC1(C)C=CC1,32.0 ± 0.3
C[C@H]1C[C@@H]2C=C=C[C@H]12,59.7 ± 2.0

---

isomer,energy
C/N=C(\C)C1=NCNC1,0.0
C=NCC1=NN(C)C1C,44.7 ± 0.6
CC1=C2CNCN2N1C,49.8 ± 0.6

---

isomer,energy
CC1(C=O)CNSC1,0.0
C=C1CSNCC1O,4.8 ± 0.6
C=C(C=O)CSNC,14.8 ± 0.6
C=CCSNCC=O,20.9 ± 0.6

---

isomer,energy
C[C@H]1C[C@@H]2CCO[C@@H]21,0.0
C=C(C)/C=C/CCO,3.7 ± 0.3
C=C(C)/C=C\CCO,5.9 ± 0.3
C=CC/C(C)=C\CO,9.0 ± 0.3
CC1=CC(CCO)C1,14.0 ± 0.3

---

isomer,energy
C=C(Cl)C(N)OC(C)=O,0.0
CC(=O)OC(C)(Cl)C=N,0.2 ± 0.7
C=C1O[C@H](N)[C@](C)(Cl)O1,7.9 ± 0.7
C=C(Cl)OC(N)C(C)=O,20.0 ± 0.7
C=C(O)OC(C)(Cl)C=N,24.3 ± 0.7
C=C(OC=N)OC(C)Cl,25.8 ± 0.7